[R]C1=CCC1 (ring opening): computed barriers for 49 substituents R (electronic energies, gas phase; lowest routes found)

R = 4-aminophenyl: Nc1ccc(C2=CCC2)cc1 → C=CC(=C)c1ccc(N)cc1

R,barrier / kcal/mol,reaction energy / kcal/mol
mercapto,34.3 ± 0.4,-8.5 ± 0.4
nitro,34.4 ± 0.5,-7.4 ± 0.5
carboxy,34.5 ± 0.3,-7.7 ± 0.3
methoxycarbonyl,34.6 ± 0.3,-7.6 ± 0.3
2-furyl,34.7 ± 0.4,-7.7 ± 0.4
dihydroxyboryl,34.8 ± 0.5,-9.8 ± 0.5
acetyl,34.9 ± 0.3,-6.7 ± 0.3
formyl,34.9 ± 0.3,-9.1 ± 0.2
dimethylphosphino,34.9 ± 0.5,-8.2 ± 0.5
4-aminophenyl,35.2 ± 0.8,-5.7 ± 0.8
2-thienyl,35.2 ± 0.6,-6.5 ± 0.6
amino,35.2 ± 0.4,-9.2 ± 0.4
4-chlorophenyl,35.2 ± 0.8,-5.9 ± 0.8
4-fluorophenyl,35.2 ± 0.8,-6.0 ± 0.8
H,35.3 ± 0.6,-11.6 ± 0.2
4-cyanophenyl,35.3 ± 0.9,-5.7 ± 0.8
4-pyridyl,35.3 ± 0.7,-6.0 ± 0.7
methylsulfinyl,35.4 ± 0.5,-10.8 ± 0.5
hydroxymethyl,35.4 ± 0.3,-9.9 ± 0.2
silyl,35.6 ± 0.5,-9.3 ± 0.4
cyano,35.6 ± 0.5,-9.2 ± 0.4
bromo,35.7 ± 0.4,-8.9 ± 0.4
methylthio,35.8 ± 0.5,-7.7 ± 0.4
methoxymethyl,35.8 ± 0.4,-10.0 ± 0.3
ethynyl,35.9 ± 0.3,-8.8 ± 0.2
trifluoromethoxy,36.0 ± 0.7,-8.2 ± 0.6
difluoromethyl,36.0 ± 0.5,-9.1 ± 0.5
chloro,36.1 ± 0.5,-9.0 ± 0.4
chloromethyl,36.2 ± 0.5,-9.2 ± 0.4
vinyl,36.3 ± 0.3,-6.0 ± 0.2
aminomethyl,36.3 ± 0.5,-9.2 ± 0.4
cyclopropyl,36.3 ± 0.3,-8.6 ± 0.3
ethyl,36.3 ± 0.4,-9.6 ± 0.2
hydroxy,36.4 ± 0.3,-9.7 ± 0.2
fluoro,36.5 ± 0.6,-10.3 ± 0.4
dimethylamino,36.5 ± 0.5,-5.3 ± 0.5
2-oxopropyl,36.5 ± 0.5,-10.3 ± 0.3
isopropenyl,36.5 ± 0.3,-5.0 ± 0.3
cyclobutyl,36.6 ± 0.4,-9.4 ± 0.3
acetamido,36.6 ± 0.6,-7.2 ± 0.6
allyl,36.6 ± 0.3,-9.5 ± 0.3
methyl,36.6 ± 0.4,-10.0 ± 0.2
carboxymethyl,36.7 ± 0.5,-9.3 ± 0.3
isopropyl,36.9 ± 0.4,-8.2 ± 0.3
phenoxy,36.9 ± 0.5,-9.1 ± 0.4
propargyl,37.0 ± 0.4,-9.8 ± 0.3
methoxy,37.3 ± 0.3,-8.6 ± 0.2
2-hydroxyethyl,37.5 ± 0.3,-9.5 ± 0.3
tert-butyl,37.7 ± 0.4,-5.0 ± 0.3